Lowest calculated barriers found (gas phase, no zero-point energy; products apart; closed-shell steps only)

Start: CC(=O)NCC(C=O)C(C)=O

| product | barrier (kJ/mol) | reaction energy (kJ/mol) | kind |
|---|---|---|---|
| CC1=C(C=O)CNC(C)(O)O1 | 139 ± 3 | +52 ± 3 |  |
| CC(=O)[C@@H]1CN=C(C)O[C@@H]1O | 201 ± 3 | +26 ± 3 |  |
| C/C(O)=C\C=O.C=NC(C)=O | 207 ± 3 | +167 ± 3 |  |
| CC(=O)NC/C(=C/O)C(C)=O | 253 ± 3 | 0 ± 3 | [1,3] hydrogen shift |
| C.CC(=O)C(C=O)CN=C=O | 373 ± 3 | +83 ± 3 | loss of methane |

---

Start: CC(C)(C)C(C=O)CC(N)=O

| product | barrier (kJ/mol) | reaction energy (kJ/mol) | kind |
|---|---|---|---|
| CC(C)(C)[C@@H]1CC(=O)N[C@@H]1O | 192 ± 3 | -24 ± 3 |  |
| CC(C)(C)C(C=O)CC(=N)O | 196 ± 3 | +54 ± 3 | [1,3] hydrogen shift |
| CC(C)(C)[C@@H]1CC(=O)N[C@H]1O | 196 ± 3 | -29 ± 3 |  |
| CC(C)(C)[C@@H]1CC(=N)O[C@@H]1O | 220 ± 3 | +40 ± 3 |  |
| CC(C)(C)[C@@H]1CC(=N)O[C@H]1O | 221 ± 3 | +28 ± 3 |  |
| CC(C=O)C(C)(C)C.N=C=O | 362 ± 3 | +74 ± 3 | loss of isocyanic acid |

---

Start: N#CCC(C=O)CC1CCC1

| product | barrier (kJ/mol) | reaction energy (kJ/mol) | kind |
|---|---|---|---|
| C=C.C=CCC(C=O)CC#N | 298 ± 9 | +88 ± 3 | retro-[2+2] cycloaddition |
| C=C=N.O=C=CCC1CCC1 | 375 ± 3 | +203 ± 3 |  |